Lowest calculated barriers found (gas phase, electronic energies; reactants and products apart; from a machine-learned potential)

Start: C=C1OC(N)C1=O
→ C=C([O-])C(=O)C=[NH2+]: ΔE 98 ± 9 kJ/mol, Ea = 109 ± 9 kJ/mol
→ C=C(O)C(=O)C=N: ΔE -41 ± 2 kJ/mol, Ea = 127 ± 2 kJ/mol
→ CC(=O)C(=O)C=N: ΔE -59 ± 2 kJ/mol, Ea = 146 ± 2 kJ/mol
→ C=C=O.[C-]#[O+].[CH]N: ΔE 217 ± 2 kJ/mol, Ea = 262 ± 2 kJ/mol
→ C=C=C=O.NC=O: ΔE 67 ± 2 kJ/mol, Ea = 285 ± 2 kJ/mol

Start: C#C/C(F)=C\C.S[C@]1(Br)C[C@@H]1Cl
→ CCC(F)=C=CS[C@]1(Br)C[C@@H]1Cl: ΔE -100 ± 4 kJ/mol, Ea = 162 ± 4 kJ/mol
→ C/C=C(F)\C=C\S[C@]1(Br)C[C@@H]1Cl: ΔE -174 ± 4 kJ/mol, Ea = 222 ± 4 kJ/mol
→ C=C(S[C@]1(Br)C[C@@H]1Cl)/C(F)=C\C: ΔE -155 ± 4 kJ/mol, Ea = 230 ± 9 kJ/mol
→ C#C[C@@H](F)[C@@H](C)S[C@]1(Br)C[C@@H]1Cl: ΔE -88 ± 4 kJ/mol, Ea = 247 ± 4 kJ/mol

Start: CC(O)(S)Cl.O=C=C1SC1Cl
→ C[C@](O)(Cl)SC(=O)[C@H]1S[C@@H]1Cl: ΔE -205 ± 3 kJ/mol, Ea = 110 ± 3 kJ/mol
→ O=C=C(C[C@](O)(S)Cl)[C@@H](S)Cl: ΔE -144 ± 3 kJ/mol, Ea = 279 ± 9 kJ/mol